Calculated reactions, lowest barriers found (electronic energies, gas phase; reactants and products apart; ±3 kJ/mol)

Reactant: CC(=O)OCC[Si](C)(C)C
Product: C=C[Si](C)(C)C.CC(=O)O
Reaction energy: 68 kJ/mol
Barrier: 207 kJ/mol

Reactant: CC(=O)OCC[Si](C)(C)C
Product: C=C.CC(=O)O[Si](C)(C)C
Reaction energy: -33 kJ/mol
Barrier: 216 kJ/mol

Reactant: CC(=O)OCC[Si](C)(C)C
Product: CC1(C)OCC[Si](C)(C)O1
Reaction energy: -64 kJ/mol
Barrier: 291 kJ/mol

Reactant: CC(=O)OCC[Si](C)(C)C
Product: C=C(O)OCC[Si](C)(C)C
Reaction energy: 114 kJ/mol
Barrier: 307 kJ/mol

Reactant: CC(=O)OCC[Si](C)(C)C
Product: C=C=O.C[Si](C)(C)CCO
Reaction energy: 174 kJ/mol
Barrier: 323 kJ/mol

Reactant: CC(=O)OCC[Si](C)(C)C
Product: CC=O.C[Si](C)(C)CC=O
Reaction energy: 115 kJ/mol
Barrier: 329 kJ/mol

Reactant: CC(=O)OCC[Si](C)(C)C
Product: C=O.CC(=O)C[Si](C)(C)C
Reaction energy: 120 kJ/mol
Barrier: 398 kJ/mol

Reactant: CC(=O)OCC[Si](C)(C)C
Product: C.C=[Si](C)CCOC(C)=O
Reaction energy: 217 kJ/mol
Barrier: 398 kJ/mol

* * *

Reactant: C/C=C\N(O)S.C=C(C)SCN
Product: C=CC(N(O)S)C(C)(C)SCN
Reaction energy: -61 kJ/mol
Barrier: 197 kJ/mol